Loss of ethanol, calculated (electronic energies, gas phase; products apart; closed-shell steps only; ±0.6 kcal/mol)

reaction energy in kcal/mol
- CCN[SiH](N)C(=O)NOCC → CCN[SiH](N)N=C=O.CCO: -60.2
- CCO[C@H](C)[C@@](C)(Cl)Br → C=CC(C)(Cl)Br.CCO: 19.8
- C/N=C\CCCO → C=CN=C.CCO: 21.3
- C/N=C(\CCCO)C(C)(C)C → C=NC(=C)C(C)(C)C.CCO: 21.8
- C/N=C(\O)CCO → CCO.CN=C=O: 6.6